Computed reactions, easiest found (gas phase, no zero-point energy; reactants and products apart; machine-learned potential, ±0.8 kcal/mol)

{"reactant": "CC(=O)CSO.NN1C/C1=C\\O", "reactions_kcal_mol": [{"product": "C/C(=C/SO)O[C@H](O)[C@H]1CN1N", "reaction_energy": -21.9, "barrier": 31.0, "type": "addition"}, {"product": "C[C@H](CSO)O[C@]1(C=O)CN1N", "reaction_energy": -26.2, "barrier": 44.6, "type": "addition"}, {"product": "C[C@H](CSO)O[C@@]1(C=O)CN1N", "reaction_energy": -20.9, "barrier": 45.1, "type": "addition"}, {"product": "C=C(C)SO.NN1CC1(O)C=O", "reaction_energy": -12.1, "barrier": 78.3}]}